Calculated reactions, lowest barriers found (electronic energies, gas phase; reactants and products apart; closed-shell steps only; machine-learned potential)

Start: NCN1OCNC1S
  NC[NH+]1OCNC1[S-]   activation energy 100 ± 2 kJ/mol; energy change +60 ± 2 kJ/mol
  NCN1OC[NH2+]C1[S-]   activation energy 138 ± 3 kJ/mol; energy change +81 ± 2 kJ/mol
  NCON(C=S)CN   activation energy 146 ± 3 kJ/mol; energy change -30 ± 2 kJ/mol
  N/C=N/C(S)NCO   activation energy 257 ± 3 kJ/mol; energy change -164 ± 2 kJ/mol
  C=NC(S)N(O)CN   activation energy 274 ± 2 kJ/mol; energy change +30 ± 2 kJ/mol

Start: [C-]#[N+]CN
  N#CCN   activation energy 135 ± 1 kJ/mol; energy change -81 ± 1 kJ/mol
  C=N.[C-]#[NH+]   activation energy 174 ± 1 kJ/mol; energy change +96 ± 1 kJ/mol
  C=N[C]N   activation energy 327 ± 1 kJ/mol; energy change +88 ± 1 kJ/mol

Start: C=CCCCl.C=CN(C)C
  CC(C/C=C\CCl)N(C)C   activation energy 158 ± 3 kJ/mol; energy change -79 ± 3 kJ/mol
  C=CCCCC(Cl)N(C)C   activation energy 247 ± 3 kJ/mol; energy change -109 ± 3 kJ/mol
  C=CC[C@@H](Cl)[C@@H](C)N(C)C   activation energy 262 ± 3 kJ/mol; energy change -81 ± 3 kJ/mol
  C/N=C\CCC(C)CCCl   activation energy 312 ± 9 kJ/mol; energy change -125 ± 3 kJ/mol

Start: [C-]#[N+]CC
  CCC#N   activation energy 164 ± 1 kJ/mol; energy change -95 ± 1 kJ/mol
  CC1C=N1   activation energy 267 ± 1 kJ/mol; energy change +93 ± 1 kJ/mol
  C=C.[C-]#[NH+]   activation energy 345 ± 1 kJ/mol; energy change +109 ± 1 kJ/mol
  C#N.C=C   activation energy 349 ± 9 kJ/mol; energy change +45 ± 1 kJ/mol
  CC1=NC1   activation energy 373 ± 1 kJ/mol; energy change +71 ± 1 kJ/mol

Start: ClCCCl.F
  Cl.FCCCl   activation energy 264 ± 2 kJ/mol; energy change +27 ± 1 kJ/mol

Start: N=CCC(=N)F
  C#N.C=C(N)F   activation energy 196 ± 2 kJ/mol; energy change +71 ± 2 kJ/mol
  F.N#CCC=N   activation energy 217 ± 2 kJ/mol; energy change +16 ± 2 kJ/mol
  C=CN.N#CF   activation energy 257 ± 2 kJ/mol; energy change +156 ± 2 kJ/mol
  F.N=C=CC=N   activation energy 259 ± 2 kJ/mol; energy change +101 ± 2 kJ/mol
  C=C(N)F.[C-]#[NH+]   activation energy 301 ± 2 kJ/mol; energy change +135 ± 2 kJ/mol
  C#N.CC(=N)F   activation energy 396 ± 2 kJ/mol; energy change +22 ± 2 kJ/mol

Start: CC(=O)CCCCl.O=CO
  CC(O)(CCCCl)OC=O   activation energy 41 ± 3 kJ/mol; energy change -36 ± 3 kJ/mol
  C.O=COC(=O)CCCCl   activation energy 288 ± 3 kJ/mol; energy change +9 ± 3 kJ/mol

Start: C=CC(=C)OC.SCCCl
  C/C=C(\CSCCCl)OC   activation energy 143 ± 3 kJ/mol; energy change -81 ± 3 kJ/mol
  C=C(OC)C(C)[SH+][CH-]CCl   activation energy 200 ± 3 kJ/mol; energy change +123 ± 3 kJ/mol
  CO/C(C)=C/CC(Cl)CS   activation energy 227 ± 9 kJ/mol; energy change -89 ± 3 kJ/mol
  C/C=C(\CC(S)CCl)OC   activation energy 237 ± 9 kJ/mol; energy change -93 ± 3 kJ/mol
  C=C(CCC(S)CCl)OC   activation energy 353 ± 3 kJ/mol; energy change -93 ± 3 kJ/mol

Start: CN/N=C\CC=N
  C/N=N/[C@@H]1C[C@@H]1N   activation energy 107 ± 2 kJ/mol; energy change +52 ± 2 kJ/mol
  C#N.C=C[N-][NH2+]C   activation energy 316 ± 9 kJ/mol; energy change +183 ± 2 kJ/mol

Start: C=P.N#CCCCCl
  CPN=C=CCCCl   activation energy 115 ± 2 kJ/mol; energy change -28 ± 2 kJ/mol
  PCN=C=CCCCl   activation energy 155 ± 2 kJ/mol; energy change +36 ± 2 kJ/mol

Start: OCC1(S)CN=C1C(=S)Cl
  C=N/C(C(=S)Cl)=C(/S)CO   activation energy 153 ± 3 kJ/mol; energy change -3 ± 3 kJ/mol
  OCC1([S-])CN=C1C(=[SH+])Cl   activation energy 169 ± 3 kJ/mol; energy change +162 ± 3 kJ/mol
  C=O.S=C(Cl)C1=C(S)CN1   activation energy 183 ± 3 kJ/mol; energy change +90 ± 3 kJ/mol
  Cl.S=C1OCC2(S)CN=C12   activation energy 213 ± 3 kJ/mol; energy change +78 ± 3 kJ/mol
  OC[C@@]12CN[C@]1(C(=S)Cl)S2   activation energy 252 ± 3 kJ/mol; energy change +22 ± 3 kJ/mol
  C/N=C(/C(=S)Cl)C(=S)CO   activation energy 284 ± 3 kJ/mol; energy change -10 ± 3 kJ/mol
  S[C@@]12CN=C1[C@H](Cl)SOC2   activation energy 348 ± 3 kJ/mol; energy change +42 ± 3 kJ/mol

Start: CC(=O)CCC(Cl)c1ccc(F)cc1
  C=C(C)O.C=C(Cl)c1ccc(F)cc1   activation energy 277 ± 4 kJ/mol; energy change +146 ± 4 kJ/mol
  C=CC(Cl)c1ccc(F)cc1.CC=O   activation energy 357 ± 4 kJ/mol; energy change +140 ± 4 kJ/mol